Calculated reaction path (gas phase, no zero-point energy; machine-learned potential, ±3 kJ/mol)

C=C1OC=CNC1C → C=C1OCC=[NH+][C-]1C (hydrogen shift)

Start (Å)
C 0.6 1.4 -1.7
C 0.4 0.9 -0.5
O 1.2 1.5 0.5
C 1.3 0.7 1.7
C 0.8 -0.5 1.8
N 0.0 -1.1 0.8
C -0.6 -0.1 -0.1
C -1.3 -0.7 -1.2
H 0.0 1.0 -2.5
H 1.4 2.1 -1.9
H 1.9 1.2 2.4
H 1.0 -1.1 2.7
H -0.6 -1.8 1.1
H -1.3 0.5 0.6
H -1.9 -0.0 -1.8
H -0.6 -1.2 -1.9
H -2.0 -1.5 -0.8

Saddle point (Å), 198 kJ/mol above the start
C 0.7 -0.7 2.0
C 0.6 -0.0 0.9
O 1.1 1.2 0.7
C 0.8 1.7 -0.6
C -0.5 1.8 -1.0
N -1.1 0.6 -0.8
C -0.2 -0.4 -0.3
C -0.6 -1.8 -0.5
H 0.3 -1.7 2.1
H 1.3 -0.3 2.8
H 1.5 2.5 -0.8
H -1.0 2.5 -1.6
H -2.0 0.3 -1.2
H 0.9 0.4 -1.1
H -1.3 -2.1 0.3
H 0.3 -2.5 -0.4
H -1.1 -2.0 -1.4

Product (Å), 93 kJ/mol from the start
C 1.0 -0.8 1.8
C 0.5 -0.1 0.8
O 0.9 1.2 0.8
C 1.0 1.8 -0.6
C -0.4 1.6 -1.2
N -0.9 0.4 -1.0
C -0.4 -0.5 -0.2
C -1.0 -1.9 -0.2
H 0.6 -1.8 2.0
H 1.7 -0.4 2.5
H 1.3 2.8 -0.5
H -0.9 2.4 -1.7
H -1.8 0.2 -1.5
H 1.7 1.1 -1.2
H -1.5 -2.1 0.8
H -0.3 -2.6 -0.4
H -1.8 -2.0 -1.0

Bond lengths, start to saddle to product (Å; atoms in order): C7–H14 1.10, 1.52, 2.81; C4–H14 2.88, 1.41, 1.10


C[C@H]1[C@@H](O)C(=O)CCN1C → C[C@H]1[C@H]2O[C@@]2(O)CCN1C

Start (Å)
C 0.5 -0.4 2.3
C -0.0 0.2 1.0
C 1.1 0.8 0.2
O 2.3 -0.0 0.2
C 0.7 0.9 -1.3
O 1.5 0.6 -2.2
C -0.8 1.2 -1.5
C -1.7 0.2 -0.7
N -1.0 -0.6 0.3
C -0.4 -1.8 -0.3
H 1.1 -1.3 2.1
H 1.0 0.3 2.9
H -0.4 -0.8 2.9
H -0.6 1.1 1.3
H 1.4 1.8 0.5
H 2.6 -0.1 -0.7
H -0.9 2.2 -1.0
H -1.0 1.3 -2.5
H -2.1 -0.5 -1.5
H -2.5 0.8 -0.2
H -1.2 -2.4 -0.7
H 0.4 -1.6 -1.1
H 0.0 -2.4 0.5

Saddle point (Å), 211 kJ/mol above the start
C 0.5 -0.6 2.3
C -0.1 0.2 1.1
C 1.1 0.8 0.3
O 2.1 -0.0 -0.1
C 0.7 1.1 -1.1
O 1.7 1.4 -1.9
C -0.6 0.8 -1.7
C -1.6 0.3 -0.7
N -1.1 -0.5 0.4
C -0.6 -1.8 -0.2
H 1.2 -1.4 1.9
H 1.1 0.0 2.9
H -0.3 -1.1 2.9
H -0.6 1.0 1.6
H 1.4 1.7 0.8
H 2.4 1.0 -1.2
H -0.9 1.7 -2.2
H -0.4 0.1 -2.5
H -2.4 -0.2 -1.2
H -2.1 1.2 -0.1
H -1.4 -2.3 -0.7
H 0.3 -1.7 -0.9
H -0.3 -2.5 0.6

Product (Å), 62 kJ/mol from the start
C 0.5 -0.7 2.3
C -0.1 0.2 1.2
C 1.0 0.8 0.4
O 1.7 -0.0 -0.6
C 0.9 1.0 -1.1
O 1.5 2.0 -1.8
C -0.4 0.6 -1.8
C -1.5 0.3 -0.7
N -1.1 -0.5 0.4
C -0.8 -1.9 -0.0
H 1.2 -1.4 1.9
H 1.1 -0.0 3.0
H -0.3 -1.2 2.9
H -0.6 1.0 1.7
H 1.7 1.5 0.9
H 2.4 2.1 -1.4
H -0.7 1.4 -2.4
H -0.2 -0.3 -2.4
H -2.4 -0.2 -1.2
H -1.8 1.3 -0.3
H -1.6 -2.3 -0.5
H 0.1 -2.0 -0.7
H -0.6 -2.5 0.9

Changing bonds at start, saddle and product (Å; atoms numbered as listed): O4–H16 0.97, 1.64, 2.38; O4–C5 2.39, 2.08, 1.42; O6–H16 2.06, 1.04, 0.96